Calculated reactions and barriers (gas phase, electronic energies; from a machine-learned potential)

reactant: CP(C)[C@@H]1[O:1][C@H:2]1[CH2:3][C:4](C)=O
product: CP(C)C([O:1][C:4](C)=O)[CH:2]=[CH2:3]
bonds: broken O1–C2, C3–C4; formed O1–C4
barrier: 203 ± 3 kJ/mol
reaction energy: -81 ± 3 kJ/mol

reactant: CC(=O)C[C@H:3]1[C@H:1]([P:4](C)C)[O:2]1
product: CC(=O)C[CH:3]([CH:1]=[O:2])[P:4](C)C
bonds: broken C1–P4, O2–C3; formed C3–P4
barrier: 225 ± 9 kJ/mol
reaction energy: -99 ± 3 kJ/mol

reactant: CC(=O)[CH2:3][C@H:2]1[C@H](P(C)C)[O:1]1
product: CC(=O)/[CH:3]=[CH:2]/C(P(C)C)[OH:1]
bonds: broken O1–C2, C3–H4; formed O1–H4
barrier: 230 ± 3 kJ/mol
reaction energy: -47 ± 3 kJ/mol

reactant: CC(=O)C[C@H:3]1[C@H:1](P(C)C)[O:2]1
product: CC(=O)C[C:3]([CH2:1]P(C)C)=[O:2]
bonds: broken C1–O2, C3–H4; formed C1–H4
barrier: 241 ± 9 kJ/mol
reaction energy: -114 ± 3 kJ/mol